Easiest reactions found, calculated (gas phase, electronic energies; relative to separate molecules; products apart, ions in contact; closed-shell steps only; machine-learned potential)

**CO[C-]1[S+]2OC12N.Cc1n[nH][nH]so1**

| product | reaction energy (kJ/mol) | barrier (kJ/mol) | kind |
|---|---|---|---|
| CNC12O[S+]1[C-]2OC.c1n[nH][nH]so1 | 105 ± 4 | 494 ± 4 |  |

**S=C1OCCC2(CN2)O1**

| product | reaction energy (kJ/mol) | barrier (kJ/mol) | kind |
|---|---|---|---|
| O=C(S)OCCC1=NC1 | 7 ± 3 | 134 ± 3 |  |
| N=C1CCOC(=O)SC1 | -122 ± 3 | 224 ± 3 |  |
| C=CC1(OC(=O)S)CN1 | -5 ± 3 | 259 ± 3 |  |
| C/N=C1/CCOC(=S)O1 | -69 ± 3 | 265 ± 3 |  |
| C=CC1(OC(O)=S)CN1 | 31 ± 3 | 330 ± 3 |  |

**CN(O)P1CC1=O**

| product | reaction energy (kJ/mol) | barrier (kJ/mol) | kind |
|---|---|---|---|
| C/N=P/CC(=O)O | -291 ± 2 | 100 ± 2 |  |
| CN1OC2(O)CP12 | -15 ± 2 | 203 ± 2 |  |

**C=C(CN)C(N)Br**

| product | reaction energy (kJ/mol) | barrier (kJ/mol) | kind |
|---|---|---|---|
| C=C(C=[NH2+])CN.[Br-] | 33 ± 2 | 94 ± 2 | dissociation |
| CC(Br)(C=N)CN | -13 ± 2 | 217 ± 2 |  |
| C=CC(N)Br.C=N | 101 ± 2 | 351 ± 9 |  |